Calculated reaction energies (gas phase, electronic energies; relative to separate molecules; from a machine-learned potential, ±0.7 kcal/mol)

reactant: C=C(Cl)C(C)=S.[O-]C1=C[SH+]S1
product: C/C([S-])=C(/Cl)CC1[SH+]SC1=O
reaction energy: -0.1 kcal/mol

* * *

reactant: CCN1O[C@H]1[C@H](C)Cl
product: C/C=N/[C@@H](O)[C@H](C)Cl
reaction energy: -45.4 kcal/mol